Calculated relative energies of isomers, kcal/mol (electronic energies, gas phase; best shapes found; machine-learned potential)

isomer,energy
CCC(F)=C=CSC,0
CCC1=CC1(F)SC,13 ± 1
CCC1=C(F)C1SC,24 ± 1

---

isomer,energy
C=CC1=NC=CC1(C)NO,0
C/C=C1\[N-]C=CC1(C)[NH+]=O,24 ± 2
C/C=C1\N=C=CC1(C)NO,62 ± 2